Ring closure (ring of 5), calculated barrier and reaction energy (gas phase, electronic energies)

barrier, reaction energy in kcal/mol
- COC(=O)C/[O+]=C\CCO → C/[O+]=C1/COC(CCO)O1: 2.4 ± 0.4, -6.8 ± 0.4
- C=C(COC)N(C)BC → C=C1C[O+](C)[BH-](C)N1C: 6.9 ± 0.6, 4.8 ± 0.7
- C=C([O-])OC(F)[S+]=O → O=C1CS(=O)C(F)O1: 8.9 ± 2.1, -47.8 ± 2.1
- CCC/C(C=O)=[N+](F)/N=C\[O-] → CCCC1(C=O)OC=NN1F: 11.4 ± 0.8, -12.8 ± 0.8
- C=C(CCC)OC#CN → CCCC1=[O+][C-]=C(N)C1: 37.1 ± 0.6, 12.8 ± 0.7
- C#CN(N=C)OCCF → FCCO[N+]1=NCC=[C-]1: 37.5 ± 0.6, -0.6 ± 0.6
- C#CC(=C=N)/C=C/S → C#CC1=CC(S)N[C]1: 39.1 ± 0.6, 11.9 ± 0.6
- C=C(C)O/C(Cl)=C1/CCC1O → CC1=[O+][C-](Cl)[C@@]2(CC[C@@H]2O)C1: 53.2 ± 0.8, 25.5 ± 2.1